Calculated reactions (gas phase, no zero-point energy; relative to separate molecules; closed-shell steps only; machine-learned potential)

# C/C=C\[C@H](C)[C@@H](F)NS
  C/C=C\C(C)/C=N/S.F   activation energy 2.19 ± 0.03 eV  (loss of hydrogen fluoride)
  C/C=C\CC.F/C=N/S   activation energy 4.54 ± 0.03 eV
  C/C=C\CC.F/C=N\S   activation energy 4.76 ± 0.03 eV
# C[SiH]1C(=O)CP1C
  C[SiH]1CC(=O)P1C   activation energy 1.82 ± 0.02 eV
  C=P[SiH](C)C(=C)O   activation energy 2.03 ± 0.02 eV
  C=PC.C[SiH]=C=O   activation energy 2.11 ± 0.02 eV  (retro-[2+2] cycloaddition)
  C[Si]1=P2(C)CC12O   activation energy 2.40 ± 0.02 eV
# CC(C#N)CS.CC1N=C(F)S1
  C[C@H]1N=C(SC[C@H](C)C#N)S1.F   activation energy 2.22 ± 0.04 eV
# C[Si](C)(C)CC(=O)[O-]
  C=C([O-])O[Si](C)(C)C   activation energy 0.55 ± 0.02 eV  ([1,3] shift of a group)
  C[Si](C)(C)/C=C(/[O-])O   activation energy 2.01 ± 0.02 eV  ([1,3] hydrogen shift)
# CC[C@H]1C(=O)C[C@@H]1C
  C/C=C/CC.C=C=O   activation energy 2.08 ± 0.01 eV  (retro-[2+2] cycloaddition)
  C=CC.CCC=C=O   activation energy 2.17 ± 0.01 eV  (retro-[2+2] cycloaddition)
  C=CC/C(O)=C\CC   activation energy 2.47 ± 0.01 eV
  C=C.CC1C=C(O)C1   activation energy 2.90 ± 0.02 eV  (loss of ethylene)
  CC[C@@]1(C=O)C[C@@H]1C   activation energy 3.19 ± 0.01 eV
  CCCC(C)C=C=O   activation energy 3.42 ± 0.01 eV
  CCC1=C(O)CC1C   activation energy 3.45 ± 0.01 eV
# CCOC(CC)(CO)CS
  CC/C(=C\O)CS.CCO   activation energy 3.12 ± 0.03 eV  (loss of ethanol)
  C=S.CCOC(CC)CO   activation energy 3.54 ± 0.03 eV
  C=C.CC.O=C(CO)CS   activation energy 4.11 ± 0.03 eV
  C=O.CCOC(CC)CS   activation energy 4.22 ± 0.03 eV  (loss of formaldehyde)
# C=CNCON.Cl[C@]12CN[C@H]1P2
  NOCNCCP1[C@@H]2NC[C@@]21Cl   activation energy 2.29 ± 0.04 eV  (addition)
# CC(O)(Cl)NN
  CC(=O)NN.Cl   activation energy 0.51 ± 0.02 eV  (loss of hydrogen chloride)
  C/C(O)=N\N.Cl   activation energy 0.71 ± 0.02 eV  (loss of hydrogen chloride)
  CC(=O)Cl.NN   activation energy 1.78 ± 0.02 eV
  C/C(Cl)=N/N.O   activation energy 2.85 ± 0.02 eV  (loss of water)
  C/C(Cl)=N\N.O   activation energy 3.00 ± 0.02 eV  (loss of water)
  C=C(Cl)NN.O   activation energy 3.60 ± 0.02 eV  (loss of water)
# CSC1=CC(O)CC1
  CSC1=CCC=C1.O   activation energy 2.69 ± 0.03 eV  (loss of water)
  CSC1=CC=CC1.O   activation energy 2.83 ± 0.02 eV  (loss of water)
  C=C(CCC=O)SC   activation energy 3.09 ± 0.09 eV
  CS[C@H]1CC[C@@H]2O[C@@H]21   activation energy 3.33 ± 0.02 eV
  CC/C(=C\C=O)SC   activation energy 3.77 ± 0.02 eV
  C=C(O)CC(=C)SC   activation energy 3.95 ± 0.02 eV
# CC(C)=CPO.CC1=C(CS)N1
  CC1=NC1(CS)C(C)(C)CPO   activation energy 0.48 ± 0.04 eV  (addition)
  CC1=C(CS)N1C(C)(C)CPO   activation energy 2.63 ± 0.04 eV  (addition)
# C=CNCS.ClC1CC=CN1
  SC/N=C/C[C@H]1CC[C@@H](Cl)N1   activation energy 1.39 ± 0.03 eV  (addition)
# C#CC(O)SC.NCC1C=C1O
  C=C([C@H]1C(=O)[C@H]1CN)[C@H](O)SC   activation energy 1.11 ± 0.04 eV  (addition)
  C=C(OC1=C[C@H]1CN)[C@@H](O)SC   activation energy 2.21 ± 0.04 eV  (addition)